Lowest calculated barriers found (gas phase, electronic energies; reactants and products apart; machine-learned potential)

CC(=O)NCC(=O)OO.NO

| product | reaction energy (kcal/mol) | barrier (kcal/mol) |
|---|---|---|
| CC(=O)NCC(=O)NO.OO | -1.2 ± 0.8 | 27.0 ± 0.8 |
| CC(=O)NCC(O)(NO)OO | -7.1 ± 0.8 | 33.5 ± 0.8 |
| CC(O)(NCC(=O)OO)ON | +1.0 ± 0.8 | 34.9 ± 0.8 |
| CC(=O)ON.NCC(=O)OO | +1.2 ± 0.8 | 40.7 ± 0.8 |

CC(C)CC(C=O)CO

| product | reaction energy (kcal/mol) | barrier (kcal/mol) |
|---|---|---|
| C=O.CC(C)C/C=C/O | +28.9 ± 0.4 | 39.7 ± 0.4 |
| C=O.CC(C)C/C=C\O | +28.3 ± 0.4 | 40.8 ± 0.4 |
| CC(C)C[C@@H]1CO[C@@H]1O | +13.0 ± 0.4 | 53.2 ± 0.4 |
| CC(C)C[C@@H]1CO[C@H]1O | +12.3 ± 0.4 | 53.5 ± 0.4 |
| C=C(C=O)CC(C)C.O | +8.1 ± 0.4 | 63.3 ± 0.4 |
| C=C(C)C.O/C=C/CO | +31.3 ± 0.4 | 63.8 ± 0.4 |
| CC(C)C/C(=C/O)CO | +6.9 ± 0.4 | 73.5 ± 0.4 |
| C[C@@H]1C[C@@H](CO)[C@H](O)C1 | -5.4 ± 0.4 | 86.0 ± 0.4 |
| C=O.CC(C)CCC=O | +21.0 ± 0.4 | 93.3 ± 0.4 |

CS(=O)(=O)CC(=O)OO.Nc1ccccc1

| product | reaction energy (kcal/mol) | barrier (kcal/mol) |
|---|---|---|
| CS(=O)(=O)CC(=O)O.NC1=C[C@@H]2O[C@@H]2C=C1 | -19.9 ± 1.1 | 28.8 ± 1.1 |